Computed reactions, easiest found (gas phase, electronic energies; ±2 kcal/mol)

CO/C(C)=C/C1N=C=NN1
* CO/C(C)=C/C=[NH+]/[N-]C#N, barrier 9 kcal/mol   ΔE -51 kcal/mol
* CO/C(C)=C/C=[NH+]\[N-]C#N, barrier 16 kcal/mol   ΔE -55 kcal/mol